Computed reactions and their energies (electronic energies, gas phase; relative to separate molecules; ±0.8 kcal/mol)

From C=CC(C)(O)S.O=CCC#CF
→ C[C@@H](C(F)=C=CC=O)[C@@](C)(O)S: reaction energy -43.4 kcal/mol  (addition)
→ CC(O)(S)CCO/C=C/C#CF: reaction energy -13.9 kcal/mol  (addition)